Isomers by computed energy, kJ/mol (gas phase, no zero-point energy; best shapes found)

isomer,energy
CCCC(C)(O)C(=O)O,0
CC(=O)C(O)(O)C(C)C,46 ± 2
C=CC(O)(O)C(C)(C)O,96 ± 2
C[C@@H]1C[C@@](C)(O)C1(O)O,107 ± 2

isomer,energy
S=CCC/C=C\c1cccs1,0
C=CSC(C=C)c1cccs1,24 ± 3
C=C/C=C1\SC=CC1CC=S,66 ± 3
C=C/C=C1/SC=CC1CC=S,68 ± 3